Computed reactions, easiest found (electronic energies, gas phase; products apart)

Reactions of C[C@]1(O)N[C@H]2CC[C@H]21
  CC(=O)[C@@H]1CC[C@@H]1N   Ea = 39.0 ± 0.6 kcal/mol, ΔE -17.9 ± 0.6 kcal/mol

* * *

Reactions of CC#COC(C)OCC
  C=COCC.CC=C=O   Ea = 32.0 ± 0.4 kcal/mol, ΔE -7.4 ± 0.4 kcal/mol
  C=COCC.CC#CO   Ea = 48.7 ± 0.4 kcal/mol, ΔE 21.7 ± 0.4 kcal/mol
  CC#COCC.CC=O   Ea = 69.3 ± 0.4 kcal/mol, ΔE 12.4 ± 0.4 kcal/mol  (loss of acetaldehyde)
  C=C.CC#COC(C)O   Ea = 70.1 ± 0.4 kcal/mol, ΔE 17.3 ± 0.4 kcal/mol  (loss of ethylene)
  CC=O.CCC(C)=C=O   Ea = 70.3 ± 0.4 kcal/mol, ΔE -23.9 ± 0.4 kcal/mol  (loss of acetaldehyde)

* * *

Reactions of C=C(N)C(C)(F)C(C)=O
  C[C@]1(O)CC(=N)[C@]1(C)F   Ea = 51.6 ± 0.6 kcal/mol, ΔE 13.3 ± 0.6 kcal/mol
  C=C(O)C(C)(F)C(C)=N   Ea = 56.3 ± 0.7 kcal/mol, ΔE 6.2 ± 0.6 kcal/mol
  C=C1N[C@](C)(O)[C@@]1(C)F   Ea = 57.6 ± 0.6 kcal/mol, ΔE 14.2 ± 0.6 kcal/mol
  CC(=N)C(C)(F)C(C)=O   Ea = 65.8 ± 0.6 kcal/mol, ΔE -2.9 ± 0.6 kcal/mol  ([1,3] hydrogen shift)
  C=C1OC[C@H](N)[C@@]1(C)F   Ea = 79.3 ± 2.1 kcal/mol, ΔE 8.7 ± 0.6 kcal/mol
  C=C(N)C(C)F.C=C=O   Ea = 94.2 ± 0.6 kcal/mol, ΔE 29.0 ± 0.6 kcal/mol  (loss of ketene)

* * *

Reactions of C=NCC(=S)OC(=O)CN
  C=NC=C=S.NCC(=O)O   Ea = 38.6 ± 0.7 kcal/mol, ΔE 18.5 ± 0.7 kcal/mol
  C#N.C=C(S)OC(=O)CN   Ea = 40.7 ± 0.7 kcal/mol, ΔE 9.4 ± 0.7 kcal/mol  (loss of hydrogen cyanide)
  N/C=C1/OCNCC(=S)O1   Ea = 44.8 ± 0.7 kcal/mol, ΔE 7.8 ± 0.7 kcal/mol
  C=N/C=C(/S)OC(=O)CN   Ea = 57.5 ± 0.7 kcal/mol, ΔE 3.4 ± 0.7 kcal/mol  ([1,3] hydrogen shift)
  C=NCC1OC(=O)CNS1   Ea = 65.5 ± 0.7 kcal/mol, ΔE 2.8 ± 0.7 kcal/mol